Isomers, calculated energies in kcal/mol (electronic energies, gas phase; best shapes found; machine-learned potential, ±0.6 kcal/mol)

CC1=CSC(C)(C)C1  0
C=C(C=S)CC(C)C  18
C=C(C=S)C(C)(C)C  21
CC(=C=S)C(C)(C)C  21
CC(=C=S)CC(C)C  22
CC1=C(S)C(C)(C)C1  22
CC1(C)CC1(C)C=S  25

CC(C)=C/N=C/F  0
C=C(C)/C=N/CF  3
C=NC(F)=C(C)C  4
CC(C)=C=NCF  15

C=C([S-])CCOC  0
C=C(CC[O-])SC  21
C=C([CH-]CO)SC  25
C=C(CCO)S[CH2-]  27
CS[C-]1CCOC1  31
[CH-]=C(CCO)SC  34

CC(=O)CCC(Cl)c1ccc(N)cc1  0
Nc1ccc(C(Cl)CCCC=O)cc1  9
Nc1ccc(C(Cl)C/C=C/CO)cc1  20
Nc1ccc([C@H](Cl)CC[C@@H]2CO2)cc1  30
N=C1C=CC([C@H](Cl)CC[C@@H]2CO2)=CC1  57